Computed barriers and reaction energies (gas phase, no zero-point energy; ±0.9 kcal/mol)

OP(O)(O/C(=[O+]\[Al-]([Cl])([Cl])[Cl])[CH2:1]Cl)=[O:2]>>O[P+](O)(O/C([O][Al-]([Cl])([Cl])[Cl])=[CH:1]\Cl)[OH:2]
broken C1-H3; formed O2-H3
Ea = 29.5 kcal/mol, energy change 10.3 kcal/mol